[1,3] hydrogen shift, calculated (gas phase, electronic energies; closed-shell steps only; from a machine-learned potential)

(barrier, reaction energy; kcal/mol)
COC1=CC(=S)CC1 → C=[O+]C1C=C([S-])CC1: 82.2 ± 2.1, +61.8 ± 2.1
O=CC1C=NCC1 → O/C=C1\C=NCC1: 64.8 ± 0.5, +4.7 ± 0.5
C/C=C(/P)C(N)CC → CCC(=P)C(N)CC: 58.8 ± 0.6, -1.4 ± 0.6
CCc1cc(=O)[nH][nH]1 → CCc1cc(O)n[nH]1: 47.8 ± 0.6, -5.2 ± 0.6
C/C(O)=C(\C#N)CC[SiH3] → CC(=O)C(C#N)CC[SiH3]: 60.0 ± 0.6, -4.1 ± 0.6
O=C1C2=CCSC1CC2 → OC1=C2CCC1=CCS2: 77.4 ± 0.6, +41.7 ± 0.6
N/C=C1/CCC1F → N=C[C@@H]1CC[C@H]1F: 64.9 ± 0.5, -3.0 ± 0.5
C=CC(Br)=C=CCF → C=C/C(Br)=C/C=C/F: 63.8 ± 0.6, -18.3 ± 0.6
NCC1(Cl)C[SiH2]NC1=O → NCC1(Cl)C[SiH2]N=C1O: 50.5 ± 0.6, +16.0 ± 0.6
NC(=O)C(=O)C(F)S → NC(=O)/C(O)=C(\F)S: 74.7 ± 0.6, +3.7 ± 0.6
CC1CCNC(C)(C)C1=N → CC1=C(N)C(C)(C)NCC1: 72.4 ± 0.7, +2.0 ± 0.7
CB1CCN=C1N → CB1CCNC1=N: 51.5 ± 0.5, +3.7 ± 0.5
N#CC#CC1=NC1 → N#CC#CC1=CN1: 103.5 ± 2.3, +29.9 ± 0.5
C#CC(=O)C(C)Cl → C#C/C(O)=C(/C)Cl: 69.3 ± 0.5, +5.8 ± 0.5
NC=C1CCSCC1 → N=CC1CCSCC1: 74.8 ± 0.6, +0.4 ± 0.6